Calculated start, saddle point and product (gas phase, no zero-point energy; from a machine-learned potential, ±0.6 kcal/mol)

BC(C)(C)C(=N)CCC → CCCC1=[NH+][BH-](C)C1C

Reactant (Å):
B 1.30 -1.61 -0.63
C 0.27 -1.33 0.49
C 1.35 -1.98 1.41
C -1.04 -2.11 0.51
C 0.05 0.13 0.81
N 0.56 0.65 1.85
C -0.78 0.90 -0.20
C -0.04 2.10 -0.77
C -0.87 2.84 -1.81
H 1.30 -2.67 -1.16
H 2.12 -0.79 -0.90
H 1.01 -2.96 1.76
H 2.31 -2.16 0.89
H 1.58 -1.30 2.23
H -1.46 -2.14 1.52
H -1.78 -1.67 -0.15
H -0.86 -3.14 0.18
H 0.33 1.65 1.91
H -1.07 0.24 -1.02
H -1.70 1.24 0.28
H 0.90 1.76 -1.21
H 0.24 2.79 0.04
H -1.11 2.19 -2.65
H -1.80 3.20 -1.38
H -0.33 3.70 -2.21

Transition state (Å), 39 kcal/mol above it:
B 1.13 -1.95 -0.20
C -0.20 -1.41 0.33
C 2.26 -1.84 1.02
C -1.44 -2.18 0.46
C -0.34 0.00 0.73
N -0.05 0.34 1.93
C -0.87 0.91 -0.36
C -0.00 2.14 -0.60
C -0.60 3.04 -1.66
H 1.03 -3.05 -0.69
H 1.47 -1.06 -0.99
H 2.04 -2.58 1.79
H 3.22 -2.09 0.57
H 2.31 -0.86 1.48
H -1.52 -2.38 1.54
H -2.33 -1.60 0.20
H -1.41 -3.13 -0.07
H -0.21 1.34 2.06
H -0.95 0.34 -1.30
H -1.88 1.21 -0.09
H 1.00 1.81 -0.89
H 0.11 2.69 0.34
H -0.70 2.52 -2.61
H -1.60 3.38 -1.37
H 0.01 3.92 -1.83

Product (Å), at -22 kcal/mol:
B 1.04 -1.72 1.22
C 0.55 -1.12 -0.26
C 2.58 -1.61 1.63
C -0.31 -1.95 -1.20
C -0.22 -0.12 0.54
N 0.13 -0.43 1.74
C -1.18 0.94 0.13
C -0.57 1.90 -0.90
C -1.56 2.95 -1.34
H 0.47 -2.73 1.54
H 1.35 -0.62 -0.80
H 2.74 -1.76 2.70
H 3.16 -2.39 1.12
H 3.02 -0.65 1.35
H -1.10 -2.45 -0.65
H -0.77 -1.36 -2.00
H 0.30 -2.72 -1.67
H -0.20 0.06 2.56
H -2.04 0.44 -0.32
H -1.53 1.49 1.00
H -0.22 1.32 -1.76
H 0.32 2.37 -0.47
H -2.44 2.49 -1.80
H -1.91 3.55 -0.50
H -1.12 3.63 -2.07

Changing bonds at start, saddle and product (Å; atoms numbered as listed): B1–H11 1.19, 1.23, 2.32; C2–C3 1.56, 2.59, 2.81; B1–C3 2.07, 1.67, 1.59; B1–N6 3.44, 3.34, 1.66; C2–H11 2.38, 2.15, 1.09


C/C=C(/[SiH3])C(=S)CC → C=C/C([SiH3])=C(\S)CC ([1,5] hydrogen shift)

Reactant (Å):
C 0.03 -2.29 1.30
C -0.66 -1.61 0.16
C -0.77 -0.29 -0.07
Si -1.61 0.26 -1.65
C -0.25 0.75 0.84
S -0.61 0.79 2.43
C 0.63 1.79 0.21
C 1.93 1.18 -0.32
H 0.62 -3.13 0.93
H -0.70 -2.70 2.00
H 0.68 -1.62 1.86
H -1.10 -2.28 -0.57
H -0.63 0.81 -2.61
H -2.26 -0.92 -2.24
H -2.61 1.31 -1.37
H 0.84 2.57 0.94
H 0.09 2.26 -0.62
H 2.55 1.95 -0.78
H 2.49 0.72 0.49
H 1.72 0.41 -1.07

Transition state (Å), 27 kcal/mol above it:
C -0.13 -2.21 1.90
C -0.63 -1.80 0.66
C -0.06 -0.81 -0.18
Si -0.77 -0.68 -1.90
C 0.76 0.19 0.35
S 1.33 0.26 1.95
C 1.03 1.43 -0.48
C 0.05 2.55 -0.14
H -0.78 -2.82 2.52
H 0.92 -2.46 1.98
H 0.28 -0.97 2.33
H -1.63 -2.15 0.38
H 0.28 -0.89 -2.92
H -1.40 0.63 -2.17
H -1.79 -1.74 -2.04
H 2.05 1.77 -0.29
H 0.97 1.18 -1.54
H 0.12 2.81 0.91
H -0.97 2.24 -0.35
H 0.27 3.44 -0.73

Product (Å), at 4 kcal/mol:
C 0.01 -2.71 1.44
C -0.77 -1.83 0.79
C -0.27 -0.70 -0.02
Si -0.85 -0.70 -1.80
C 0.51 0.29 0.45
S 1.06 0.49 2.11
C 1.00 1.43 -0.41
C 0.17 2.70 -0.21
H -0.43 -3.53 1.99
H 1.08 -2.62 1.43
H 0.40 -0.55 2.64
H -1.84 -1.99 0.80
H 0.25 -1.04 -2.73
H -1.40 0.61 -2.21
H -1.91 -1.72 -1.93
H 2.04 1.64 -0.17
H 0.98 1.14 -1.46
H 0.19 3.02 0.83
H -0.87 2.53 -0.49
H 0.56 3.51 -0.82

Bond lengths, start to saddle to product (Å; atoms in order): C1–H11 1.09, 1.38, 2.50; S6–H11 2.79, 1.65, 1.34